Lowest calculated barriers found (gas phase, no zero-point energy; reactants and products apart; closed-shell steps only; from a machine-learned potential)

reaction, barrier, reaction energy (kcal/mol)
C=C(COCS)C(C)C>>C=C(CO)C(C)C.C=S  41.5 ± 0.6  +20.2 ± 0.6
C=C(COCS)C(C)C>>CC(C)C1(C)COCS1  46.0 ± 0.6  -18.5 ± 0.6
C=C(COCS)C(C)C>>C=C(C)C(C)C.O=CS  49.4 ± 0.6  -2.0 ± 0.6
C=C(COCS)C(C)C>>CC(C)C1COCSC1  58.3 ± 2.1  -17.5 ± 0.6
C=C(COCS)C(C)C>>CC(C)[C@@H]1CO[C@@H](S)C1  103.2 ± 0.8  -18.8 ± 0.6
NC(CBr)C(=O)Cl>>Cl.N=CCBr.[C-]#[O+]  37.5 ± 0.5  +24.1 ± 0.5
NC(CBr)C(=O)Cl>>Cl.NC(=C=O)CBr  46.4 ± 0.5  +31.5 ± 0.5
NC(CBr)C(=O)Cl>>Cl.O=C1NC1CBr  52.1 ± 0.5  +39.0 ± 0.5
NC(CBr)C(=O)Cl>>NC(Br)CC(=O)Cl  54.0 ± 0.7  -5.2 ± 0.5
NC(CBr)C(=O)Cl>>Br.CC(=N)C(=O)Cl  56.3 ± 0.5  +12.5 ± 0.5
NC(CBr)C(=O)Cl>>Br.C=C(N)C(=O)Cl  58.6 ± 0.5  +13.3 ± 0.5
NC(CBr)C(=O)Cl>>C=CN.O=C(Cl)Br  66.8 ± 0.5  +25.6 ± 0.5
NC(CBr)C(=O)Cl>>O[C@@]1(Cl)N[C@@H]1CBr  69.0 ± 0.5  +27.9 ± 0.5
OB(O)/C=C/c1cccs1>>OB(O)[C@@H]1C=C2SC=C[C@H]21  60.9 ± 0.7  +42.9 ± 0.7
OB(O)/C=C/c1cccs1>>OB1OC1Cc1cccs1  78.2 ± 0.7  +36.0 ± 0.7
OB(O)/C=C/c1cccs1>>OB(O)/C=C/C=C=CC=S  105.3 ± 0.7  +47.6 ± 0.7
CS(=O)(=O)COS(C)(=O)=O.NO>>CS(=O)(=O)COS(C)(=O)(O)ON  46.7 ± 0.8  +33.7 ± 0.8
CS(=O)(=O)COS(C)(=O)=O.NO>>CS(=O)(=O)OCS(C)(=O)(O)ON  54.5 ± 0.9  +47.9 ± 0.9
CS(=O)(=O)COS(C)(=O)=O.NO>>CS(=O)(=O)OCS(C)(=O)(O)NO  55.2 ± 0.8  +48.0 ± 0.9
CS(=O)(=O)COS(C)(=O)=O.NO>>CNO.CS(=O)(=O)COS(=O)O  76.4 ± 0.9  +5.4 ± 0.8
CC(N=O)C(O)(O)S>>C/C=N/O.O=C(O)S  27.0 ± 0.6  -18.5 ± 0.6
CC(N=O)C(O)(O)S>>C/C=N\O.O=C(O)S  28.2 ± 0.6  -18.4 ± 0.6
CC(N=O)C(O)(O)S>>CC(N=O)C(O)=S.O  35.4 ± 0.6  +5.6 ± 0.6
CC(N=O)C(O)(O)S>>CC(N=O)C(=O)O.S  39.7 ± 0.6  -2.6 ± 0.6
CC(N=O)C(O)(O)S>>CC(N=O)C(=O)S.O  43.0 ± 0.6  +4.0 ± 0.6
CS(=O)(=O)OCc1ccco1.Cl>>CS(=O)(=O)OC[C@@H]1OC=C[C@H]1Cl  33.9 ± 0.8  -0.9 ± 0.8
CS(=O)(=O)OCc1ccco1.Cl>>CS(=O)(=O)Cl.OCc1ccco1  48.5 ± 0.8  +8.6 ± 0.8
CS(=O)(=O)OCc1ccco1.Cl>>CCl.O=S(O)OCc1ccco1  71.2 ± 0.8  +10.4 ± 0.8
CS(=O)(=O)OCc1ccco1.Cl>>CS1(=O)(O)OCC2(Cl)OC=CC21  82.3 ± 0.8  +53.2 ± 0.8